Easiest reactions found, calculated (gas phase, no zero-point energy; reactants and products apart; closed-shell steps only; from a machine-learned potential)

Reactions of CC(=O)CC1CO1.CS
→ CS[C@](C)(O)C[C@H]1CO1: activation energy 147 ± 3 kJ/mol; ΔE -51 ± 3 kJ/mol  (addition)
→ CSO[C@H](C)C[C@@H]1CO1: activation energy 367 ± 3 kJ/mol; ΔE 26 ± 3 kJ/mol  (addition)
→ CSC.O[C]CC1CO1: activation energy 446 ± 9 kJ/mol; ΔE 254 ± 3 kJ/mol

---

Reactions of CC#C[C@H]1O[C@@H]1C1CCC1
→ C=C=C=CC(O)C1CCC1: activation energy 268 ± 2 kJ/mol; ΔE -7 ± 2 kJ/mol
→ CC#CC(O)C=C1CCC1: activation energy 272 ± 2 kJ/mol; ΔE -33 ± 2 kJ/mol
→ CC#CC(=O)CC1CCC1: activation energy 274 ± 9 kJ/mol; ΔE -103 ± 2 kJ/mol